Calculated start, saddle point and product (electronic energies, gas phase; machine-learned potential, ±0.5 kcal/mol)

C[C@@H]1[C@@H]2C[C@H]2CO[C@@H]1O → C[C@@H]1C=CCCO[C@@H]1O

Reactant (Å):
C 0.12 1.43 -1.47
C -0.64 0.94 -0.25
C -1.35 -0.43 -0.45
O -2.03 -0.40 -1.66
O -0.50 -1.58 -0.50
C 0.41 -1.79 0.60
C 1.18 -0.50 0.64
C 1.56 0.63 1.56
C 0.18 0.58 0.97
H 0.69 2.32 -1.22
H 0.80 0.67 -1.86
H -0.58 1.68 -2.26
H -1.43 1.65 -0.00
H -2.04 -0.57 0.39
H -2.41 -1.27 -1.80
H 0.98 -2.67 0.31
H -0.13 -1.99 1.53
H 1.64 -0.35 -0.32
H 1.59 0.52 2.64
H 2.33 1.27 1.15
H -0.49 0.22 1.75

Transition state (Å), 38.5 kcal/mol above it:
C -0.42 1.80 -1.30
C -0.83 1.04 -0.04
C -1.14 -0.42 -0.35
O -2.17 -0.44 -1.30
O -0.02 -1.08 -0.90
C 0.63 -1.94 0.02
C 1.39 -1.20 1.07
C 1.21 0.22 1.39
C 0.18 1.16 1.05
H -0.21 2.84 -1.05
H 0.47 1.36 -1.74
H -1.22 1.77 -2.05
H -1.77 1.47 0.33
H -1.44 -0.95 0.56
H -2.26 -1.35 -1.60
H 1.29 -2.57 -0.57
H -0.12 -2.60 0.49
H 2.26 -1.67 1.51
H 1.79 0.52 2.25
H 1.95 0.26 0.50
H 0.33 2.15 1.46

Product (Å), at -36.2 kcal/mol:
C -0.24 1.72 -1.21
C -0.86 0.99 -0.02
C -1.25 -0.43 -0.38
O -2.23 -0.36 -1.37
O -0.20 -1.20 -0.91
C 0.64 -1.78 0.07
C 1.67 -0.81 0.64
C 1.10 0.32 1.46
C 0.03 1.07 1.19
H -0.00 2.75 -0.94
H 0.68 1.23 -1.52
H -0.93 1.73 -2.06
H -1.80 1.49 0.23
H -1.64 -0.95 0.51
H -2.34 -1.24 -1.73
H 1.16 -2.60 -0.43
H 0.04 -2.20 0.88
H 2.36 -1.39 1.26
H 1.65 0.56 2.36
H 2.26 -0.41 -0.19
H -0.19 1.87 1.88

Bond lengths, start to saddle to product (Å; atoms in order): C7–C9 1.51, 2.65, 2.55; C8–H20 1.08, 1.16, 2.14; C7–H20 2.18, 1.67, 1.09


CON1C[C@@](C)(Br)[C@H]1Cl → CC1(Br)CN=C1Cl.CO (loss of methanol)

Reactant (Å):
C 1.43 -2.24 1.52
O 0.25 -1.67 0.97
N 0.54 -0.35 0.55
C -0.59 0.57 0.81
C -0.38 1.17 -0.59
C -1.58 1.50 -1.44
Br 0.82 2.69 -0.53
C 0.34 -0.16 -0.88
Cl 1.78 -0.24 -1.89
H 1.81 -1.62 2.33
H 2.20 -2.36 0.76
H 1.13 -3.21 1.91
H -0.46 1.22 1.68
H -1.54 0.03 0.86
H -2.10 2.37 -1.05
H -1.27 1.72 -2.46
H -2.27 0.66 -1.46
H -0.37 -0.89 -1.28

Transition state (Å), 61.2 kcal/mol above it:
C 0.72 -2.73 0.85
O -0.13 -1.61 0.71
N 0.86 0.00 0.86
C -0.26 0.98 1.04
C -0.18 1.39 -0.44
C -1.41 1.41 -1.30
Br 0.77 3.09 -0.64
C 0.75 0.19 -0.52
Cl 2.12 0.01 -1.57
H 0.94 -2.88 1.90
H 1.65 -2.59 0.29
H 0.19 -3.61 0.48
H 0.03 1.74 1.76
H -1.19 0.49 1.34
H -2.05 2.25 -1.03
H -1.14 1.51 -2.35
H -1.97 0.48 -1.16
H 0.03 -0.96 -0.39

Product (Å), at -23.0 kcal/mol:
C 0.40 -3.54 0.95
O -0.29 -2.35 0.63
N 0.83 0.32 0.63
C -0.18 1.40 0.92
C -0.03 1.90 -0.54
C -1.22 1.76 -1.45
Br 0.78 3.65 -0.72
C 0.98 0.79 -0.55
Cl 1.99 0.23 -1.79
H 0.57 -3.63 2.03
H 1.35 -3.61 0.43
H -0.23 -4.37 0.64
H 0.17 2.09 1.69
H -1.15 0.99 1.17
H -1.97 2.50 -1.20
H -0.92 1.90 -2.49
H -1.65 0.76 -1.34
H 0.29 -1.60 0.81

Changing bonds at start, saddle and product (Å; atoms numbered as listed): O2–N3 1.41, 1.90, 2.90; C8–H18 1.09, 1.36, 2.84; O2–H18 2.46, 1.29, 0.96